Calculated barriers (gas phase, no zero-point energy; from a machine-learned potential)

CCC(=C=O)CC(O)CNC
- CCC1=C(O)OC(CNC)C1: barrier 1.94 ± 0.03 eV
- CNCC(O)CC1(C=O)CC1: barrier 2.60 ± 0.09 eV
- C=C(O)CNC.CCC#CO: barrier 3.20 ± 0.03 eV
- CCC(C)=C=O.CNCC=O: barrier 3.88 ± 0.03 eV
- CCC(=C=O)CC=O.CNC: barrier 4.14 ± 0.03 eV